Easiest reactions found, calculated (electronic energies, gas phase; reactants and products apart; closed-shell steps only)

Reactant: O=C1C=CC([O-])(F)C=C1CO
Product: O=C1C=C(CO)C([O-])=CC1F
Barrier: 0.52 ± 0.03 eV
Reaction energy: -0.07 ± 0.03 eV

Reactant: O=C1C=CC([O-])(F)C=C1CO
Product: O=C1C=CC([O-])=C(CO)C1F
Barrier: 0.58 ± 0.03 eV
Reaction energy: 0.03 ± 0.03 eV

Reactant: C=NC(N)PC.[BH2-]1C=CC=[O+]1
Product: BO[C@H](C=C)N[C@H](N=C)PC
Barrier: 1.89 ± 0.03 eV
Reaction energy: -0.61 ± 0.03 eV

Reactant: C#CC(C)(CN=N)N=C1CC1
Product: C#CC(C)(/C=N/N)N=C1CC1
Barrier: 2.82 ± 0.03 eV
Reaction energy: -0.24 ± 0.03 eV

Reactant: C#CC(C)(CN=N)N=C1CC1
Product: C=C1[C@H](N=N)[C@]1(C)N=C1CC1
Barrier: 3.56 ± 0.09 eV
Reaction energy: 0.04 ± 0.03 eV

Reactant: C=C1CCCC1(Cl)N=N
Product: CC1=C(Cl)CCC1.N#N
Barrier: 0.51 ± 0.03 eV
Reaction energy: -2.52 ± 0.03 eV

Reactant: C=C1CCCC1(Cl)N=N
Product: ClC12CCCC1=NNC2
Barrier: 2.26 ± 0.09 eV
Reaction energy: -0.81 ± 0.03 eV

Reactant: C=C1CCCC1(Cl)N=N
Product: C#CCCC/C(Cl)=N\N
Barrier: 2.72 ± 0.03 eV
Reaction energy: 0.92 ± 0.03 eV

Reactant: CC[C@H](N)C[C@H](N)S
Product: CC[C@H](N)C[C@H]([NH3+])[S-]
Barrier: 1.35 ± 0.02 eV
Reaction energy: 0.89 ± 0.02 eV

Reactant: CC[C@H](N)C[C@H](N)S
Product: CCC(N)CC=N.S
Barrier: 1.89 ± 0.02 eV
Reaction energy: 0.74 ± 0.02 eV

Reactant: CC[C@H](N)C[C@H](N)S
Product: CC[C@H](N)[C@H](N)CS
Barrier: 3.48 ± 0.02 eV
Reaction energy: 0.03 ± 0.02 eV

Reactant: O/C=C\CC1CCC[SiH2]1
Product: C=CC[C@H]1CCC[Si@H]1O
Barrier: 2.57 ± 0.03 eV
Reaction energy: -1.73 ± 0.03 eV

Reactant: O/C=C\CC1CCC[SiH2]1
Product: C1CC[SiH2]C1.C=CC=O
Barrier: 2.80 ± 0.03 eV
Reaction energy: 0.56 ± 0.03 eV

Reactant: O/C=C\CC1CCC[SiH2]1
Product: O=CCCC1CCC[SiH2]1
Barrier: 2.82 ± 0.03 eV
Reaction energy: -0.33 ± 0.03 eV

Reactant: O/C=C\CC1CCC[SiH2]1
Product: C1=[SiH]CCC1.C=CCO
Barrier: 2.96 ± 0.03 eV
Reaction energy: 2.17 ± 0.03 eV

Reactant: O/C=C\CC1CCC[SiH2]1
Product: C1=C[Si@H]2CCC[C@H]2C1.O
Barrier: 3.74 ± 0.03 eV
Reaction energy: -0.50 ± 0.03 eV

Reactant: BrC1CSSC1
Product: Br.C1=CSSC1
Barrier: 2.50 ± 0.02 eV
Reaction energy: 0.84 ± 0.02 eV

Reactant: N[C@]12C[C@H]1CCO2
Product: CC1CCOC1=N
Barrier: 2.18 ± 0.03 eV
Reaction energy: -1.04 ± 0.02 eV

Reactant: N[C@]12C[C@H]1CCO2
Product: N=C1CC1CCO
Barrier: 2.75 ± 0.02 eV
Reaction energy: 0.79 ± 0.02 eV

Reactant: N[C@]12C[C@H]1CCO2
Product: NC1=CC1CCO
Barrier: 3.24 ± 0.02 eV
Reaction energy: 1.43 ± 0.02 eV

Reactant: N[C@]12C[C@H]1CCO2
Product: CC1(N)C=CCO1
Barrier: 3.26 ± 0.02 eV
Reaction energy: -0.51 ± 0.02 eV

Reactant: N[C@]12C[C@H]1CCO2
Product: N=C1CCCCO1
Barrier: 3.54 ± 0.02 eV
Reaction energy: -0.92 ± 0.02 eV

Reactant: CCC[C@H](F)[C@](C)(Br)SN
Product: CCC/C(F)=C(/C)Br.[NH3+][S-]
Barrier: 2.48 ± 0.03 eV
Reaction energy: 1.76 ± 0.03 eV

Reactant: CO[C@H]1CN[C@](O)(CO)OC1
Product: COC(CN)COC(=O)CO
Barrier: 1.90 ± 0.03 eV
Reaction energy: -0.11 ± 0.03 eV

Reactant: CO[C@H]1CN[C@](O)(CO)OC1
Product: COC1CN=C(CO)OC1.O
Barrier: 2.31 ± 0.03 eV
Reaction energy: 0.38 ± 0.03 eV

Reactant: CO[C@H]1CN[C@](O)(CO)OC1
Product: CO.COC1CN=C(O)OC1
Barrier: 3.90 ± 0.03 eV
Reaction energy: 0.65 ± 0.03 eV

Reactant: CN/C(CO)=C(/N)[SiH3]
Product: C=C(NC)C(=N)[SiH3].O
Barrier: 1.78 ± 0.03 eV
Reaction energy: 0.08 ± 0.02 eV

Reactant: CN/C(CO)=C(/N)[SiH3]
Product: C/[NH+]=C(\C[O-])C(N)[SiH3]
Barrier: 2.26 ± 0.02 eV
Reaction energy: 1.79 ± 0.02 eV

Reactant: CN/C(CO)=C(/N)[SiH3]
Product: C/N=C(\CO)C(N)[SiH3]
Barrier: 2.51 ± 0.02 eV
Reaction energy: 0.08 ± 0.02 eV

Reactant: CN/C(CO)=C(/N)[SiH3]
Product: C=O.CN/C=C(/N)[SiH3]
Barrier: 4.24 ± 0.02 eV
Reaction energy: 0.93 ± 0.02 eV

Reactant: C=N[C@@]1(F)[C@@H](C)O[C@H]1C
Product: C=COC(C)/C(F)=N\C
Barrier: 2.14 ± 0.03 eV
Reaction energy: 0.06 ± 0.03 eV

Reactant: C=N[C@@]1(F)[C@@H](C)O[C@H]1C
Product: C=COC(C)/C(F)=N/C
Barrier: 2.32 ± 0.03 eV
Reaction energy: -0.12 ± 0.03 eV

Reactant: C=N[C@@]1(F)[C@@H](C)O[C@H]1C
Product: C=C[C@](F)(N=C)[C@H](C)O
Barrier: 2.81 ± 0.03 eV
Reaction energy: -0.23 ± 0.03 eV